Calculated relative energies of isomers, kcal/mol (gas phase, no zero-point energy; best shapes found; ±0.5 kcal/mol)

C=C1CCCSC1 < C=C/C=C(\C)CS < C=C(/C=C/C)CS < C=C(C)C(=C)CS < CC1(C2CC2)CS1 < C=C(CS)C1CC1 < SC1(C2CC2)CC1
0.0, 15.0, 15.9, 16.2, 20.3, 25.9, 32.5

C=C=CCOC(C)=O < C#CCCOC(C)=O < C#CCCOC(=C)O < CC1(O)C=C=CCO1 < CC1OC=C=CCO1
0.0, 0.1, 26.1, 34.1, 34.3